Easiest reactions found, calculated (gas phase, electronic energies; relative to separate molecules; products in contact)

product, barrier, reaction energy (eV)

**CC1(OP)CO1.O=C=CC=S**
C[C@]1(OP[C@@H](C=O)C=S)CO1	1.42 ± 0.03	-0.96 ± 0.03  (addition)
C[C@]1(OP[C@H](C=O)C=S)CO1	1.49 ± 0.03	-0.93 ± 0.03  (addition)
CC1([O+]=P)CO1.O=C/C=C\[S-]	1.52 ± 0.10	1.10 ± 0.09  (hydrogen transfer between molecules)
CC1(OPC(=O)CC=S)CO1	1.90 ± 0.03	-0.93 ± 0.03  (addition)